[R]C=CC=C with hydrogen bromide (addition): computed barriers against R (gas phase, no zero-point energy; relative to separate molecules; lowest routes found; machine-learned potential, ±0.6 kcal/mol)

R = 2-oxopropyl: Br.C=C/C=C/CC(C)=O → CC(=O)C/C=C/CCBr

| R | barrier (kcal/mol) | reaction energy (kcal/mol) |
|---|---|---|
| isopropyl | 38.9 | -16.8 |
| hydroxymethyl | 39.7 | -17.1 |
| 2-oxopropyl | 40.5 | -17.5 |
| propargyl | 39.1 | -16.9 |
| fluoromethyl | 39.7 | -17.1 |
| cyano | 41.8 | -16.4 |
| methoxymethyl | 39.3 | -17.0 |
| methylsulfinyl | 42.4 | -17.0 |
| methylthio | 41.0 | -15.2 |
| 4-fluorophenyl | 40.0 | -16.5 |